Easiest reactions found, calculated (gas phase, no zero-point energy; reactants and products apart; closed-shell steps only; from a machine-learned potential)

reactant: C=CC(=C)C.OCBr
product: C=CC(C)(C)OCBr
barrier: 40.0 ± 0.6 kcal/mol
reaction energy: -13.3 ± 0.6 kcal/mol

reactant: C=CC(=C)C.OCBr
product: C=C(C)C(CO)CBr
barrier: 43.9 ± 0.7 kcal/mol
reaction energy: -19.6 ± 0.6 kcal/mol

reactant: C=CC(=C)C.OCBr
product: C/C=C(/C)CC(O)Br
barrier: 56.1 ± 2.1 kcal/mol
reaction energy: -25.6 ± 0.6 kcal/mol

reactant: CCC(=O)/C(Cl)=N/OC
product: CCC(=O)N([C]Cl)OC
barrier: 58.1 ± 0.6 kcal/mol
reaction energy: 35.0 ± 0.6 kcal/mol

reactant: CCC(=O)/C(Cl)=N/OC
product: C/C=C(O)/C(Cl)=N/OC
barrier: 74.7 ± 0.6 kcal/mol
reaction energy: 5.4 ± 0.6 kcal/mol

reactant: CCC(=O)/C(Cl)=N/OC
product: C=C.CONC(Cl)=C=O
barrier: 80.8 ± 0.6 kcal/mol
reaction energy: 57.5 ± 0.6 kcal/mol

reactant: CCC(=O)/C(Cl)=N/OC
product: CC=C=O.CO/N=C\Cl
barrier: 91.8 ± 0.7 kcal/mol
reaction energy: 31.1 ± 0.6 kcal/mol